Calculated reaction path (gas phase, electronic energies; from a machine-learned potential, ±0.6 kcal/mol)

N=C(Cl)C1C=NC1=O → N=C(Cl)/C=C/N=C=O (ring opening)

Start (Å)
N 1.1 -0.3 2.1
C 0.9 -0.3 0.8
Cl 2.0 -1.1 -0.2
C -0.2 0.3 0.1
C -0.1 0.8 -1.3
N -0.9 0.0 -2.0
C -1.2 -0.7 -0.7
O -1.8 -1.6 -0.5
H 0.4 0.2 2.6
H -0.8 1.0 0.8
H 0.5 1.6 -1.7

Saddle point (Å), 18.9 kcal/mol above the start
N 1.2 -0.3 2.1
C 1.1 -0.1 0.9
Cl 2.5 -0.6 -0.1
C -0.0 0.3 0.1
C -0.0 0.6 -1.3
N -1.2 0.2 -1.8
C -1.6 -0.6 -0.8
O -2.2 -1.5 -0.5
H 0.4 0.0 2.6
H -0.8 0.9 0.7
H 0.8 0.9 -1.9

Product (Å), -24.2 kcal/mol from the start
N 1.7 0.5 2.1
C 1.5 0.3 0.9
Cl 2.8 0.5 -0.2
C 0.2 0.0 0.3
C -0.0 -0.1 -1.1
N -1.2 -0.4 -1.6
C -2.4 -0.6 -1.3
O -3.5 -0.7 -1.0
H 0.8 0.4 2.6
H -0.7 -0.0 0.9
H 0.8 -0.1 -1.8

Changing bonds at start, saddle and product (Å; atoms numbered as listed): C4–C7 1.57, 2.01, 3.02


C=C(OC)C(N)F → C=C(C=N)OC.F (loss of hydrogen fluoride)

Start (Å)
C -0.0 -0.4 -1.6
C 0.1 -0.2 -0.3
O -0.8 0.2 0.6
C -2.1 0.4 0.0
C 1.4 -0.4 0.4
N 1.7 0.7 1.2
F 1.4 -1.6 1.1
H 0.9 -0.7 -2.2
H -0.9 -0.2 -2.1
H -2.5 -0.6 -0.4
H -2.8 0.6 0.9
H -2.1 1.2 -0.7
H 2.2 -0.5 -0.3
H 2.6 0.6 1.7
H 1.0 0.9 1.9

Saddle point (Å), 45.7 kcal/mol above the start
C -0.3 -1.5 -1.3
C -0.1 -0.6 -0.3
O -1.2 -0.2 0.5
C -1.8 1.0 0.0
C 1.2 -0.0 0.1
N 1.3 0.7 1.1
F 2.9 -1.0 1.0
H 0.6 -1.8 -1.8
H -1.2 -1.9 -1.5
H -2.3 0.8 -1.0
H -2.6 1.2 0.7
H -1.2 1.9 -0.0
H 2.0 -0.2 -0.5
H 2.3 0.7 1.5
H 0.5 0.8 1.7

Product (Å), 4.5 kcal/mol from the start
C -0.5 -1.4 -1.5
C -0.3 -0.7 -0.3
O -1.3 -0.2 0.4
C -1.9 1.0 -0.0
C 1.1 -0.4 0.1
N 1.3 0.3 1.2
F 3.8 0.8 1.8
H 0.3 -1.8 -2.0
H -1.5 -1.7 -1.8
H -2.4 0.8 -1.0
H -2.7 1.2 0.7
H -1.2 1.8 -0.1
H 1.9 -0.7 -0.5
H 2.9 0.6 1.6
H 0.5 0.5 1.7

Bond lengths, start to saddle to product (Å; atoms in order): C5–F7 1.41, 2.20, 3.43; N6–H14 1.01, 1.02, 1.68; F7–H14 2.56, 1.91, 0.95


C/C=C/C(O)=C\ONCC → C/C=C/C(O)(C=O)NCC ([1,3] shift of a group)

Start (Å)
C 1.3 1.0 -3.3
C 1.7 0.3 -2.1
C 1.1 0.4 -0.9
C 1.5 -0.3 0.3
O 2.6 -1.2 0.1
C 0.9 -0.2 1.5
O -0.1 0.8 1.7
N -1.1 0.2 2.6
C -2.3 0.2 1.8
C -2.3 -0.9 0.7
H 0.4 1.6 -3.1
H 2.1 1.7 -3.7
H 1.0 0.3 -4.1
H 2.6 -0.4 -2.1
H 0.2 1.1 -0.8
H 2.8 -1.6 1.0
H 1.2 -0.8 2.4
H -1.2 0.9 3.3
H -2.5 1.1 1.3
H -3.1 -0.0 2.5
H -2.1 -1.9 1.2
H -3.3 -1.0 0.2
H -1.5 -0.7 -0.0

Saddle point (Å), 20.9 kcal/mol above the start
C 1.0 0.6 -3.2
C 1.6 0.1 -2.0
C 1.1 0.4 -0.7
C 1.8 -0.1 0.5
O 2.9 -0.8 0.3
C 1.3 0.2 1.7
O 0.2 0.9 1.9
N -1.4 -0.3 2.6
C -2.4 0.1 1.6
C -2.4 -0.7 0.4
H 0.1 1.2 -3.0
H 1.7 1.2 -3.8
H 0.7 -0.2 -3.9
H 2.5 -0.5 -2.1
H 0.3 1.0 -0.6
H 3.2 -1.1 1.2
H 1.8 -0.2 2.6
H -1.4 0.3 3.4
H -2.3 1.2 1.4
H -3.4 0.0 2.1
H -2.6 -1.8 0.6
H -3.2 -0.4 -0.3
H -1.5 -0.6 -0.1

Product (Å), -41.1 kcal/mol from the start
C 1.3 1.0 -2.7
C 1.4 0.4 -1.4
C 0.5 0.6 -0.4
C 0.7 0.1 1.0
O 2.0 -0.5 1.2
C 0.6 1.2 2.0
O -0.1 2.2 1.9
N -0.3 -0.9 1.4
C -1.7 -0.6 1.1
C -2.2 -1.2 -0.2
H 0.3 1.5 -2.8
H 2.1 1.6 -3.0
H 1.3 0.2 -3.5
H 2.3 -0.1 -1.1
H -0.4 1.2 -0.6
H 1.9 -1.4 0.9
H 1.1 1.0 3.0
H -0.2 -1.1 2.4
H -1.9 0.5 1.1
H -2.3 -1.0 1.9
H -2.1 -2.3 -0.2
H -3.2 -1.0 -0.4
H -1.6 -0.8 -1.1

Bond lengths, start to saddle to product (Å; atoms in order): O7–N8 1.45, 2.13, 3.17; C4–N8 3.47, 3.81, 1.46